Isomers, calculated energies in eV (gas phase, no zero-point energy; best shapes found; machine-learned potential, ±0.09 eV)

C1=N[C@@H]2N[C@H]1CCO2 < CCO/C=[NH+]/[CH-]C#N < CCOC1N=C=CN1
0.00, 1.48, 2.94